Computed reactant, transition state and product (electronic energies, gas phase; ±0.6 kcal/mol)

C#CN(C)CC(C)O → C=C1OC(C)CN1C

19
reactant, positions in Å
C -0.48 -2.68 -1.01
C -0.31 -1.50 -1.20
N -0.14 -0.18 -1.37
C -1.33 0.56 -1.80
C 0.71 0.50 -0.38
C 0.51 0.02 1.05
C 1.19 0.96 2.02
O -0.87 -0.02 1.39
H -0.58 -3.73 -0.94
H -1.02 1.51 -2.22
H -2.03 0.74 -0.98
H -1.83 -0.02 -2.58
H 0.47 1.56 -0.44
H 1.76 0.38 -0.66
H 0.94 -0.98 1.14
H 0.70 1.93 2.00
H 1.13 0.57 3.04
H 2.24 1.09 1.77
H -1.23 -0.82 0.99

19
transition state, 47 kcal/mol above the reactant
C -0.75 -2.39 -0.37
C -0.51 -1.31 -1.03
N -0.24 -0.11 -1.29
C -1.19 0.71 -2.05
C 0.67 0.59 -0.34
C 0.49 -0.07 1.08
C 1.12 0.87 2.10
O -0.82 -0.35 1.31
H -0.49 -3.40 -0.61
H -0.63 1.41 -2.67
H -1.80 1.25 -1.33
H -1.80 0.07 -2.67
H 0.31 1.62 -0.32
H 1.69 0.56 -0.71
H 1.13 -0.98 1.04
H 0.55 1.80 2.14
H 1.09 0.40 3.08
H 2.16 1.11 1.86
H -1.11 -1.90 0.61

19
product, -37 kcal/mol relative to the reactant
C -1.98 -1.54 -0.16
C -0.80 -0.92 -0.02
N -0.01 -0.33 -1.00
C -0.63 0.05 -2.25
C 0.80 0.67 -0.32
C 1.02 -0.03 1.01
C 1.22 0.88 2.19
O -0.19 -0.77 1.19
H -2.46 -1.61 -1.13
H 0.14 0.43 -2.92
H -1.40 0.82 -2.11
H -1.08 -0.82 -2.71
H 0.26 1.61 -0.18
H 1.73 0.86 -0.86
H 1.85 -0.74 0.92
H 0.39 1.58 2.28
H 1.28 0.30 3.11
H 2.14 1.45 2.08
H -2.44 -1.99 0.70

Bond lengths, start to saddle to product (Å; atoms in order): O8-H19 0.96, 1.73, 2.60; C1-H19 2.83, 1.16, 1.08; C2-O8 3.03, 2.55, 1.36